Easiest reactions found, calculated (gas phase, electronic energies; products apart; machine-learned potential)

reaction, reaction energy, barrier (kJ/mol)
C#C[C@H]1C[C@]1(O)F >> C=C=CCC(=O)F  -134 ± 2  110 ± 2
C#C[C@H]1C[C@]1(O)F >> C#CC1CC1=O.F  85 ± 2  226 ± 2
C#C[C@H]1C[C@]1(O)F >> C#CC1C=C1O.F  169 ± 2  309 ± 2
N#CN1C(=S)[C@H]2C[C@H]21 >> N#C/N=C\CC=C=S  -39 ± 2  137 ± 2
N#CN1C(=S)[C@H]2C[C@H]21 >> N=C=NC(=S)C1C=C1  73 ± 2  289 ± 2
N#CN1C(=S)[C@H]2C[C@H]21 >> N#Cn1cccc1S  -162 ± 2  382 ± 9